Isomers by computed energy, kcal/mol (gas phase, no zero-point energy; best shapes found; ±0.6 kcal/mol)

CNN1BCN(C)C1 < CN1C[BH-]2N(C1)[NH+]2C < C/N=[N+]1\[BH2-]CN(C)C1
0.0, 13.5, 22.3